Isomers by computed energy, kJ/mol (gas phase, electronic energies; best shapes found; machine-learned potential, ±2 kJ/mol)

CC(=S)C(=N)C(C)Cl  0
C=C(S)C(=N)C(C)Cl  13
C=C(S)/C(N)=C(/C)Cl  38
C=C([S-])C(=[NH2+])C(C)Cl  55
CC(Cl)C1=C(S)CN1  86
C[C@@H](Cl)C1=N[C@]1(C)S  106